Addition, calculated (gas phase, electronic energies; relative to separate molecules; closed-shell steps only)

(reaction energy, barrier; kJ/mol)
O=C[SiH]1CC1.OC1=CSOO1>>O=C1OOS[C@@H]1[C@H](O)[SiH]1CC1  -198 ± 3  -4 ± 3
O=C1C=C(B(O)O)C(=O)O1.[CH2-][S+](C)C>>C[S+](C)CC1([O-])OC(=O)C=C1B(O)O  -91 ± 4  28 ± 4
N#COC1CO1.N/C(F)=C(/N)S>>N=C(O[C@@H]1CO1)[C@](N)(F)C(N)=S  -188 ± 4  59 ± 4
C[SiH2]C(=S)Cl.SN1CCC1Cl>>C[SiH2][C@@H](Cl)SSN1CC[C@H]1Cl  -131 ± 3  95 ± 3
CC#CC1CS1.O=CCC(O)F>>C=C=C([C@@H]1CS1)[C@@H](O)C[C@H](O)F  -68 ± 4  117 ± 4
CO/C=C(/C)O.COC1=CPC1>>CO[C@@H]([C@@H](C)O)[C@@]1(OC)C=PC1  -55 ± 4  130 ± 4
CC(=O)CO.OOCC1CC1>>CC(O)(CO)OOCC1CC1  -60 ± 2  134 ± 2
CP(C)OC=N.SC1CN=CO1>>CP(C)O[C@@H](N)[C@H]1N=C[C@H](S)O1  -43 ± 4  186 ± 4
C=C(OC)SS.CC(=N)Cl>>C=C(Cl)NCC(OC)SS  -36 ± 3  190 ± 3
C=C=C(F)NN.CN1OC1(N)F>>C/C(NC1(F)ON1C)=C(/F)NN  -154 ± 4  203 ± 4
C/C=C(\Br)C=O.C/C=C(\C)C#N>>C/C(C#N)=C\CC(C)/C(Br)=C\O  -46 ± 4  206 ± 9
C=C(O)C1NN1.O=S1N=COO1>>O=C(CN1COOS1=O)C1NN1  -25 ± 4  211 ± 4
C=CC(S)C=S.O=C1OCC1Cl>>S=C/C(S)=C\CO[C@@H]1OC[C@@H]1Cl  +29 ± 4  236 ± 4
CC#CC1CS1.O=CCC(O)F>>C/C=C(/O[C@@H](F)CC=O)[C@H]1CS1  -97 ± 4  237 ± 4
CSCC(C)C.NC(=S)OC=S>>CS[C@@H](C(C)C)[C@](N)(S)OC=S  +1 ± 4  288 ± 4